Addition, calculated barrier and reaction energy (gas phase, electronic energies; relative to separate molecules; closed-shell steps only; machine-learned potential)

(barrier, reaction energy; kJ/mol)
C/C=C/NBO.CC(C)=NSN>>C=C(C)N(SN)C(C)CNBO  201 ± 4  -23 ± 4
C/C(O)=N/N.O=C1C=NC1>>N/N=C(\O)CN1CC(=O)C1  240 ± 9  -56 ± 3
CC#CNO.O=C1[C@@H]2S[C@]12Cl>>CC(=C=NO)O[C@H]1[C@@H]2S[C@]12Cl  149 ± 3  -111 ± 3
C1C[C@@H]2O[C@@H]2N1.C=CCC(O)=S>>C[C@H](CC(O)=S)N1CC[C@@H]2O[C@@H]21  227 ± 4  -97 ± 4
C/C=C/CS.NC1CCC=N1>>CC[C@@H](CS)N[C@@H]1CCC=N1  278 ± 3  -66 ± 3
C#CC(=S)C=S.CCCC(N)=O>>C#CC(=C=S)SC(N)(O)CCC  125 ± 4  +21 ± 4
C=N/C=N/CN.N[C@@H]1CC[C@@H]1O>>NCN/C=N\C[C@@H]1C[C@H](O)[C@@H]1N  173 ± 4  -122 ± 4
C=NCC[SiH3].CC(=S)C1NP1>>CC(=S)C1NP1N(C)CC[SiH3]  193 ± 3  -147 ± 3
CSCC12N=S1N2N.N#CSSCO>>CSCC12N=S1N2NC(=N)SSCO  228 ± 4  -84 ± 4
C=C(N)C(N)O.C=NC=C=NS>>C=C(NC/N=C/C=N\S)C(N)O  201 ± 4  -126 ± 4
C=C/N=N/S.OC1NCON1>>OC1NOCN1C/C=N\NS  98 ± 3  -52 ± 3
B1C=CNC1.C/C=C(\F)CS>>C=C[C@@](F)(CS)[C@H]1CBCN1  188 ± 3  -17 ± 3